Computed reactions, easiest found (electronic energies, gas phase; reactants and products apart; closed-shell steps only)

reaction, barrier, reaction energy (kcal/mol)
CC1=CC[C@H](C)[C@]1(C)S>>CC1=C(C)C(C)C=C1.S,46.2 ± 0.7,17.9 ± 0.6
CC1=CC[C@H](C)[C@]1(C)S>>CC1=C(C)[C@H](S)C[C@@H]1C,52.8 ± 2.1,-0.8 ± 0.6
CC1=CC[C@H](C)[C@]1(C)S>>CCC/C=C(/C)C(C)=S,73.6 ± 0.6,16.5 ± 0.6
CC1=CC[C@H](C)[C@]1(C)S>>C/C=C/CC(C)C(C)=S,76.3 ± 0.6,16.6 ± 0.6
CNC1=CC(C)C1>>C=C(/C=C/C)NC,34.5 ± 0.5,-9.1 ± 0.5
CNC1=CC(C)C1>>C=C(/C=C\C)NC,40.9 ± 0.5,-6.3 ± 0.5
CNC1=CC(C)C1>>CN=C1CC(C)C1,75.7 ± 0.5,-5.3 ± 0.5
CNC1=CC(C)C1>>CN=C=CC(C)C,91.7 ± 0.5,-0.9 ± 0.5
C[C@H]1C=CO[C@@](S)(Br)C1>>Br.CC1C=COC(=S)C1,27.0 ± 0.6,7.3 ± 0.7
C[C@H]1C=CO[C@@](S)(Br)C1>>CC(CC=O)CC(=S)Br,33.9 ± 0.7,0.4 ± 0.7
C[C@H]1C=CO[C@@](S)(Br)C1>>CC(/C=C\O)CC(=S)Br,41.9 ± 0.6,8.6 ± 0.7
C[C@H]1C=CO[C@@](S)(Br)C1>>C/C=C/C=O.C=C(S)Br,50.2 ± 0.6,27.5 ± 0.7
C[C@H]1C=CO[C@@](S)(Br)C1>>CC(/C=C(\S)Br)CC=O,68.6 ± 0.6,5.1 ± 0.7
FC(F)(F)OC1CCN=N1>>C1=NN=CC1.OC(F)(F)F,62.2 ± 0.7,6.2 ± 0.7
FC(F)(F)OC1CCN=N1>>FC(F)(F)OC1CC=[NH+][N-]1,63.9 ± 0.7,16.6 ± 0.7
FC(F)(F)OC1CCN=N1>>FC(F)(F)OC1=NN=CC1.[H][H],66.3 ± 0.7,27.0 ± 0.7
FC(F)(F)OC1CCN=N1>>FC1CCN=N1.O=C(F)F,70.5 ± 0.7,10.5 ± 0.7
FC(F)(F)OC1CCN=N1>>FC(F)(F)OC1=[NH+][N-]CC1,70.9 ± 0.7,25.4 ± 0.7
FC(F)(F)OC1CCN=N1>>O=CCC/N=N/C(F)(F)F,81.8 ± 0.7,12.8 ± 0.7
CNOC=C=CC=O>>C#CCC=O.CN=O,45.3 ± 0.6,20.7 ± 0.6
CNOC=C=CC=O>>C=C=CONC.[C-]#[O+],81.1 ± 0.6,5.0 ± 0.6
OCCC1CCN=N1>>O=CCC1CCNN1,52.4 ± 0.6,4.4 ± 0.6
OCCC1CCN=N1>>C=C.N#[N+][CH-]CCO,55.2 ± 0.6,41.8 ± 0.6
OCCC1CCN=N1>>OCCC1=NN=CC1.[H][H],63.8 ± 0.6,23.7 ± 0.6
OCCC1CCN=N1>>OCC[C-]1CCN=[NH+]1,69.4 ± 0.6,22.2 ± 0.6
OCCC1CCN=N1>>C=CC1CCN=N1.O,72.3 ± 0.6,14.6 ± 0.6
OCCC1CCN=N1>>C1=NN=CC1.CCO,81.9 ± 0.6,18.3 ± 0.6
OCCC1CCN=N1>>C=O.CC1CCN=N1,96.8 ± 0.6,19.8 ± 0.6
O=C(Br)C1(F)CC1=O>>O=C1CC(F)=C(Br)O1,16.5 ± 0.6,-30.2 ± 0.6
O=C(Br)C1(F)CC1=O>>C=C(F)C(=O)Br.[C-]#[O+],30.2 ± 2.1,-25.4 ± 0.6
O=C(Br)C1(F)CC1=O>>O=C=C(F)C(=O)CBr,35.7 ± 2.1,-11.0 ± 0.6
O=C(Br)C1(F)CC1=O>>C=C(F)C(=O)C(=O)Br,52.6 ± 0.6,-22.9 ± 0.6
O=C(Br)C1(F)CC1=O>>F.O=C(Br)C1=CC1=O,66.5 ± 0.6,12.1 ± 0.6
CBC(N)C=N.NBC#CF>>CB[C@H](N)[C@@H](C#CF)NBN,37.5 ± 0.9,-25.0 ± 0.8
C=C(N)C1OC=C1Br>>C=C(N)/C=C(\Br)C=O,20.9 ± 0.6,-28.5 ± 0.6
C=C(N)C1OC=C1Br>>NC1=COC=C(Br)C1,65.3 ± 0.6,-29.6 ± 0.6
C=C(N)C1OC=C1Br>>CC(=N)C1OC=C1Br,67.8 ± 0.6,-2.6 ± 0.6
C=C(N)C1OC=C1Br>>BrC1=COC1.C=C=N,69.3 ± 0.6,33.3 ± 0.6
CSC#CC/N=C(\C)S>>CSC#CCNC(C)=S,25.7 ± 0.6,-13.2 ± 0.6
CSC#CC/N=C(\C)S>>C=C(S)N1C/C1=C\SC,56.0 ± 0.6,14.3 ± 0.6
CSC#CC/N=C(\C)S>>CC(=C=S)C/N=C(\C)S,67.8 ± 2.1,-15.1 ± 0.6
C/N=C/C(=N)F.ClN1[C]N[C]1>>CN1[C@H](C(=N)F)[C@@]12N[C]N2Cl,3.8 ± 0.8,-49.8 ± 0.8
S=C=CC(S)=C1CC1>>S=C1C=C(S)C12CC2,23.1 ± 0.6,-12.2 ± 0.6
S=C=CC(S)=C1CC1>>C=C1CC(=S)C=C1S,35.5 ± 0.6,-48.7 ± 0.6
S=C=CC(S)=C1CC1>>S=C/C=C(/S)C1=CC1,45.0 ± 0.6,7.8 ± 0.6
S=C=CC(S)=C1CC1>>SC1=CC(=C2CC2)S1,53.8 ± 0.6,0.7 ± 0.6